Lowest calculated barriers found (gas phase, no zero-point energy; relative to separate molecules; from a machine-learned potential, ±4 kJ/mol)

Reactant: C=NBC(=C)N.CCC1N=CS1
Product: C=NBC(=C)N/C=N\C(S)CC
Reaction energy: -107 kJ/mol
Barrier: 181 kJ/mol